Easiest reactions found, calculated (gas phase, no zero-point energy; relative to separate molecules; products apart, ions in contact; closed-shell steps only)

reaction, barrier, reaction energy (kcal/mol)
Br[C@@H]1[C@@H]2OCN12.O=C=C1CC=N1 -> O=C(C1=NCC1)[C@@]1(Br)[C@@H]2OCN21 | 55.3 ± 2.2 | -35.4 ± 0.8
C=C(C#N)C#N -> [C-]#[N+]C(=C)C#N | 59.4 ± 0.4 | 22.7 ± 0.4
C=C(C#N)C#N -> N#CC1=CC1=N | 110.2 ± 0.4 | 46.8 ± 0.4
C=C(C#N)C#N -> C#CC#N.[C-]#[NH+] | 124.3 ± 0.4 | 54.4 ± 0.4
C=C(C#N)C#N -> C=C1N=C1C#N | 128.2 ± 2.1 | 51.3 ± 0.4
COC1C(C)=C2CCN1O2 -> CO[C@@H]1N2CCC(=O)[C@]12C | 18.4 ± 2.1 | -76.4 ± 0.7
COC1C(C)=C2CCN1O2 -> CO[C@@H]1N2CCC(=O)[C@@]12C | 21.4 ± 2.1 | -77.4 ± 0.7
C=C(C)/C(=C\C)SNN -> C=C(C)C(=S)CC.N=N | 32.8 ± 0.6 | 10.6 ± 0.6
C=C(C)/C(=C\C)SNN -> C=CC(=S)C(=C)C.NN | 66.3 ± 0.8 | 15.0 ± 0.6
C=C(C)/C(=C\C)SNN -> C=C(C)C1(SNN)CC1 | 71.5 ± 0.6 | 9.3 ± 0.6
FC1(F)CO1 -> O=C(F)CF | 58.6 ± 0.3 | -26.3 ± 0.3
FC1(F)CO1 -> O=CC(F)F | 64.1 ± 0.3 | -12.6 ± 0.3
OC(=[OH+])CCc1ccccc1 -> O=C(O)CCC1=C[CH+]C=CC1 | 19.6 ± 0.5 | 15.0 ± 0.5
OC(=[OH+])CCc1ccccc1 -> O.[O+]#CCCc1ccccc1 | 59.5 ± 0.4 | 19.8 ± 0.4
OCN/C(O)=C(\[SiH3])NO -> N=C([SiH3])C(=O)NCO.O | 10.6 ± 0.6 | -45.2 ± 0.6
OCN/C(O)=C(\[SiH3])NO -> C=O.N/C(O)=C(\[SiH3])NO | 55.0 ± 0.6 | 24.8 ± 0.6
OC(=[OH+])Cc1ccccc1 -> O.[O+]#CCc1ccccc1 | 55.6 ± 0.4 | 16.8 ± 0.4
OC(=[OH+])Cc1ccccc1 -> OC(O)=CC1C=C[CH+]C=C1 | 58.1 ± 0.6 | 41.2 ± 0.5
OC(=[OH+])Cc1ccccc1 -> O/C([OH2+])=C\c1ccccc1 | 80.5 ± 0.4 | 46.3 ± 0.4
C/C=C/N=C1/NC(N)CC1=O -> C/C=C/NC1=NC(N)CC1=O | 51.6 ± 0.8 | -7.1 ± 0.8
C/C=C/N=C1/NC(N)CC1=O -> C/C=C/N=C1/NC=CC1=O.N | 53.8 ± 0.8 | 11.1 ± 0.8
C/C=C/N=C1/NC(N)CC1=O -> CC=C=NC1=C(O)CC(N)N1 | 55.2 ± 0.8 | 26.4 ± 0.8
C/C=C/N=C1/NC(N)CC1=O -> C/C=C/NC(=N)C(=O)CC=N | 61.9 ± 0.8 | 9.6 ± 0.8
CCC(=S)BN=NC -> C=NN1BC1(S)CC | 45.0 ± 0.7 | 17.2 ± 0.6
C#CN(C)C#CC(C)O -> CC1C#CN(C)[C]CO1 | 61.8 ± 0.6 | 29.1 ± 0.6
C#CN(C)C#CC(C)O -> CC(O)C1=C=[N+](C)[C-]=C1 | 63.1 ± 2.2 | 18.8 ± 2.1
C#CN(C)C#CC(C)O -> C#CN(C)/C=C1/OC1C | 83.7 ± 0.6 | 0.4 ± 0.6
C[C@@H]1C=C(O)[C@H](F)N=N1 -> C/C=C\C(O)=C/F.N#N | 22.8 ± 0.7 | -32.0 ± 0.7
C[C@@H]1C=C(O)[C@H](F)N=N1 -> C[C-]1C=C(O)C(F)N=[NH+]1 | 47.0 ± 0.7 | -5.3 ± 0.7
C[C@@H]1C=C(O)[C@H](F)N=N1 -> C[C@@H]1[C@H]2[C@H](O)C(F)=NN21 | 63.3 ± 0.6 | 9.3 ± 0.6
C[C@@H]1C=C(O)[C@H](F)N=N1 -> CC1C=C(O)[C-](F)[NH+]=N1 | 67.6 ± 0.6 | 16.8 ± 0.6
C[C@@H]1C=C(O)[C@H](F)N=N1 -> CC1=NNC(F)C(O)=C1 | 89.4 ± 1.0 | -20.7 ± 0.6